Computed reactions and barriers (gas phase, electronic energies; products apart; closed-shell steps only)

C#C[CH2:1]CC(C=O)c1c[cH:2]c(OC)c[cH:3]1>>C#C[C@H:1]1C[C@H](C=O)C2=C[CH2:2]C(OC)=C[C@H:3]21
broken C1–H4; formed C1–C3, C2–H4
ΔE 0.64 ± 0.03 eV; activation energy 3.99 ± 0.09 eV

* * *

COC(=O)[CH:1](C=[O:2])C[Si](C)(C)C>>COC(=O)/[C:1](=C\[OH:2])C[Si](C)(C)C
broken C1–H3; formed O2–H3
ΔE -0.22 ± 0.04 eV; activation energy 2.84 ± 0.04 eV

C[Si](C)(C)C[CH:1](C=O)[C:2](=O)[O:3]C>>C[OH:3].C[Si](C)(C)C[C:1](C=O)=[C:2]=O
broken C1–H4, C2–O3; formed O3–H4
ΔE 1.37 ± 0.04 eV; activation energy 2.90 ± 0.04 eV

C[Si](C)(CC(C=O)[C:2](=O)[O:3]C)[CH3:1]>>C[OH:3].C[Si]1(C)CC(C=O)[C:2](=O)[CH2:1]1
broken C1–H4, C2–O3; formed C1–C2, O3–H4
ΔE 0.92 ± 0.04 eV; activation energy 3.58 ± 0.04 eV

CO[C:2](C(C=O)C[Si](C)(C)[CH3:1])=[O:3]>>CO[C@@:2]1([OH:3])[C@@H](C=O)C[Si](C)(C)[CH2:1]1
broken C1–H4; formed C1–C2, O3–H4
ΔE 0.32 ± 0.04 eV; activation energy 3.58 ± 0.04 eV

C[Si](C)(C)CC(C=O)[C:1](=[O:2])[O:3][CH3:4]>>C[Si](C)(C)CC(C=O)[C:1][OH:2].[O:3]=[CH2:4]
broken C1–O3, C4–H5; formed O2–H5
ΔE 3.70 ± 0.04 eV; activation energy 4.59 ± 0.04 eV

* * *

CC(C)C[CH:1](C=[O:2])[CH:3](C)[CH3:4]>>CC(C)C/[CH:1]=C\[OH:2].C[CH:3]=[CH2:4]
broken C1–C3, C4–H5; formed O2–H5
ΔE 1.34 ± 0.02 eV; activation energy 2.65 ± 0.02 eV

CC(C)C[CH:1]([CH:2]=O)[CH:3](C)C>>CC(C)C[CH:1]=[C:3](C)C.O=[CH2:2]
broken C1–C2, C3–H4; formed C2–H4
ΔE 1.19 ± 0.02 eV; activation energy 2.97 ± 0.02 eV

CC(C)[CH2:1][CH:2](C(C)C)[CH:3]=O>>CC(C)/[CH:1]=[CH:2]/C(C)C.O=[CH2:3]
broken C1–H4, C2–C3; formed C3–H4
ΔE 1.26 ± 0.02 eV; activation energy 3.36 ± 0.02 eV

CC(C)C([CH2:1]C(C)C)[CH:2]=[O:3]>>CC(C)[C@H]1[C@H:1](C(C)C)[CH:2]1[OH:3]
broken C1–H4; formed C1–C2, O3–H4
ΔE 0.71 ± 0.02 eV; activation energy 3.68 ± 0.09 eV

CC(C)C[CH:1]([CH:2]=O)[CH:3](C)C>>CC(C)C[CH:1]=[C:2]=O.C[CH2:3]C
broken C1–C3, C2–H4; formed C3–H4
ΔE 0.95 ± 0.02 eV; activation energy 3.78 ± 0.09 eV

* * *

C1CC1CC([CH:1]=[O:2])[SH:3]>>C1CC1C[C@@H]1[C@@H:1]([OH:2])[S:3]1
broken S3–H4; formed C1–S3, O2–H4
ΔE 0.27 ± 0.02 eV; activation energy 1.78 ± 0.02 eV

SC(C[CH:3]1C[CH2:4]1)[CH:1]=[O:2]>>S[C@@H]1C[C@@H:3]2C[CH2:4][C@H:1]1[O:2]2
broken C3–C4; formed C1–C4, O2–C3
ΔE -0.86 ± 0.02 eV; activation energy 2.99 ± 0.02 eV

S[CH:2](C=[O:3])[CH2:1][CH:4]1CC1>>C1C[C:4]1=[CH2:1].S/[CH:2]=C/[OH:3]
broken C1–C2, C4–H5; formed O3–H5
ΔE 1.93 ± 0.02 eV; activation energy 3.05 ± 0.02 eV

S[CH:1](C=[O:2])CC1CC1>>S/[C:1](=C/[OH:2])CC1CC1
broken C1–H3; formed O2–H3
ΔE 0.34 ± 0.02 eV; activation energy 3.09 ± 0.02 eV

O=[CH:2][CH:1](CC1CC1)[SH:3]>>C1CC1C[CH:1]=[S:3].O=[CH2:2]
broken C1–C2, S3–H4; formed C2–H4
ΔE 1.33 ± 0.02 eV; activation energy 3.21 ± 0.09 eV

O=C[CH:2]([CH2:1]C1CC1)[SH:3]>>C1CC1[CH3:1].O=C[CH:2]=[S:3]
broken C1–C2, S3–H4; formed C1–H4
ΔE 1.13 ± 0.02 eV; activation energy 3.49 ± 0.02 eV

* * *

c1ccc(C[CH:1](c2scc[cH:4]2)[CH:2]=[O:3])cc1>>C1=C[CH:4]2C(=[C:1](Cc3ccccc3)[CH2:2][O:3]2)S1
broken C1–H5; formed C2–H5, O3–C4
ΔE 1.05 ± 0.05 eV; activation energy 2.98 ± 0.05 eV

* * *

CP(C)[CH:1](C=[O:2])CC[CH:3]=[CH2:4]>>CP(C)[C:1]1=C[O:2][CH:3]([CH3:4])CC1
broken C1–H5; formed O2–C3, C4–H5
ΔE -0.53 ± 0.03 eV; activation energy 1.92 ± 0.03 eV

C=CCC[CH:1](C=O)[P:2](C)[CH3:3]>>C=CCC[CH2:1]C=O.C[P:2]=[CH2:3]
broken C1–P2, C3–H4; formed C1–H4
ΔE 1.33 ± 0.03 eV; activation energy 4.04 ± 0.03 eV

* * *

CN(C)C[CH:1](Br)C=[O:2]>>CN(C)C/[C:1](Br)=C\[OH:2]
broken C1–H3; formed O2–H3
ΔE 0.13 ± 0.02 eV; activation energy 1.94 ± 0.03 eV

CN(C)[CH2:1][CH:2](C=O)[Br:3]>>CN(C)/[CH:1]=[CH:2]/C=O.[BrH:3]
broken C1–H4, C2–Br3; formed Br3–H4
ΔE 0.26 ± 0.02 eV; activation energy 2.30 ± 0.02 eV

* * *

[SiH3]C(CC([CH3:3])=[CH2:4])[CH:1]=[O:2]>>[SiH3][C@H]1CC(=[CH2:3])[CH2:4][C@@H:1]1[OH:2]
broken C3–H5; formed C1–C4, O2–H5
ΔE -0.15 ± 0.02 eV; activation energy 1.98 ± 0.02 eV

CC([CH2:1][CH:2](C=O)[SiH3:4])=[CH2:3]>>CC(=[CH2:1])[CH3:3].O=C[CH:2]=[SiH2:4]
broken C1–C2, Si4–H5; formed C3–H5
ΔE 1.57 ± 0.02 eV; activation energy 2.50 ± 0.03 eV

C[C:3](C[CH:1]([SiH3])C=[O:2])=[CH2:4]>>C[C:3]1([CH3:4])C[C:1]([SiH3])=C[O:2]1
broken C1–H5; formed O2–C3, C4–H5
ΔE -0.44 ± 0.02 eV; activation energy 2.54 ± 0.02 eV

CC([CH2:1]C([SiH3])[CH:2]=[O:3])=[CH2:4]>>CC1=[CH:1][C@@H]([SiH3])[C@@H:2]([OH:3])[CH2:4]1
broken C1–H5; formed C2–C4, O3–H5
ΔE -0.36 ± 0.02 eV; activation energy 2.60 ± 0.02 eV

[SiH3]C(CC([CH3:3])=[CH2:4])[CH:1]=[O:2]>>[SiH3]C1CC(=[CH2:3])[CH2:4][O:2][CH2:1]1
broken C3–H5; formed C1–H5, O2–C4
ΔE 0.13 ± 0.02 eV; activation energy 2.71 ± 0.02 eV

CC([CH2:1][CH:2]([SiH3])[CH:3]=O)=[CH2:4]>>CC(=[CH2:1])[CH3:4].O=[C:3]=[CH:2][SiH3]
broken C1–C2, C3–H5; formed C4–H5
ΔE 0.55 ± 0.02 eV; activation energy 2.88 ± 0.02 eV